Computed activation energies (gas phase, no zero-point energy; relative to separate molecules; closed-shell steps only)

product, barrier (kcal/mol)

O[C@@]1(F)O[C@H](Cl)O1
O=C(O)F.O=CCl	31.9 ± 0.5  (retro-[2+2] cycloaddition)
F.O=C1OC(Cl)O1	38.0 ± 0.5  (loss of hydrogen fluoride)

* * *

C=C(C)C/C(C)=C\CC
C/C=C/C1(C)CC1(C)C	45.5 ± 0.4
C/C=C\C1(C)CC1(C)C	48.0 ± 0.4
C=C(C)/C=C(\C)CCC	80.8 ± 0.4  ([1,3] hydrogen shift)
CC1=CCCCC(C)C1	103.9 ± 0.4

* * *

C=C=C(CON)N(C)CC
C=C/C(CO[NH-])=[N+](/C)CC	35.3 ± 0.7  ([1,5] hydrogen shift)
C=C/C(CO[NH-])=[N+](\C)CC	35.5 ± 0.7  ([1,5] hydrogen shift)
C=C.C=C/C(CON)=N\C	54.4 ± 0.7  (loss of ethylene)
C=C=C(C=O)N(C)CC.N	74.0 ± 0.7  (loss of ammonia)

* * *

NC1(P)CC=CO1
N=C(P)CCC=O	34.9 ± 0.5
NC(=P)C/C=C\O	35.5 ± 0.5
NC(=P)CCC=O	42.5 ± 0.5
N=C(P)C/C=C\O	49.1 ± 0.5
NC(P)/C=C\C=O	52.2 ± 0.5
N=C1CC=CO1.P	52.6 ± 0.5
C/C=C\OC(=N)P	101.2 ± 0.5

* * *

BrC1CCS1.C=CC(S)NN
C=CC(S)[NH+](N)CCC([S-])Br	49.1 ± 0.8

* * *

CC=C=C=CCl.F/C=C/C(=S)S
C[C@H]1C#C[C@H](Cl)[C@@H](F)[C@@H]1C(=S)S	24.8 ± 0.8  ([4+2] cycloaddition)
C[C@H]1C#C[C@@H](Cl)[C@H](C(=S)S)[C@H]1F	25.1 ± 0.8  ([4+2] cycloaddition)
C[C@H]1C#C[C@H](Cl)[C@@H](C(=S)S)[C@@H]1F	26.2 ± 0.8  ([4+2] cycloaddition)

* * *

C=C(/C=C/CO)[SiH2]NC
CN[SiH2]/C(C)=C/C=C/O	70.5 ± 0.6  ([1,5] hydrogen shift)
C=C(CC1CO1)[SiH2]NC	73.6 ± 0.6
C=C=CC(=C)[SiH2]NC.O	80.7 ± 0.6  (loss of water)

* * *

C=C1CC1=C.CBC(C)(F)F
C=C1CC1CB(C)C(C)(F)F	-6.5 ± 0.8  (addition)
C=C1CC1(BC(C)(F)F)CC	11.8 ± 0.8
CB(CC1=C(C)C1)C(C)(F)F	20.4 ± 0.8  (addition)

* * *

C=C(S)CC[SiH2]C(C)(F)CC
C=C(S)CC[Si@H](F)[C@@H](C)CC	38.5 ± 0.8
C=C(S)CC[SiH2]C(=C)CC.F	52.0 ± 0.8  (loss of hydrogen fluoride)
CCC(C)(F)[SiH2]CCC(C)=S	55.1 ± 0.8  ([1,3] hydrogen shift)
C=C(S)CC/[SiH]=C(\C)CC.F	70.7 ± 0.8  (loss of hydrogen fluoride)
C=C=S.CC[SiH2]C(C)(F)CC	77.3 ± 0.8
CC/C(S)=C\[SiH2]C(C)(F)CC	86.0 ± 0.8

* * *

C=C[C@H](N)[C@](C)(O)Br
Br.C=CC(N)C(C)=O	29.6 ± 0.6  (loss of hydrogen bromide)
Br.C=CC(N)C(=C)O	38.4 ± 0.6  (loss of hydrogen bromide)
C/C=C/N.CC(=O)Br	47.0 ± 0.6
C/C=C/N.C=C(O)Br	68.7 ± 0.6
C[C@H]1N[C@@H]1[C@](C)(O)Br	83.9 ± 0.6

* * *

C=C1N=NCC1=O
C=C1[N-][N+](=C)C1=O	62.3 ± 2.1  ([1,2] shift of a group)
C=N/N=C1/CC1=O	64.2 ± 0.5  ([1,5] shift of a group)
C=C=C1CO1.N#N	66.5 ± 2.1  (loss of nitrogen)
C=C1N=[N+]=CC1[O-]	72.8 ± 2.1  ([1,2] hydrogen shift)
C=C1N=NC=C1O	76.4 ± 0.5  ([1,3] hydrogen shift)
CC1=NN=CC1=O	76.9 ± 0.6  ([1,5] hydrogen shift)

* * *

C=C(C)CC#CCCl
C=C=C=CC(=C)C.Cl	56.9 ± 0.6  (loss of hydrogen chloride)
C=C=C.C=C=CCCl	70.8 ± 0.6
C#CC.C=C=CCCl	72.5 ± 0.6